Ring opening, calculated reaction energy (gas phase, electronic energies; ±2 kJ/mol)

reaction energy in kJ/mol
CNC1NC2=C1CC2=S>>CN/C=C1\CC(=S)C1=N  -236
O[C@H]1N=C2CO[C@@H]21>>O/C=N/C1=COC1  -177
CNN1CSC1(C)O>>CN/[N+](C[S-])=C(/C)O  +19
FC1OC=C1Br>>O=C/C(Br)=C/F  -96
NC1(C2=CC2)C=CC1>>C=C/C=C(/N)C1=CC1  -78
CNN1CSC1(C)O>>CN/[N+](C[S-])=C(\C)O  +58
OC1C=C(CCS)N1S>>O/C=C\C(CCS)=N\S  -101
BCNC1=C(C)OC1>>BCNC(=C)C(C)=O  -150
OC#CC1CN=C1Cl>>C=N/C(Cl)=C/C#CO  -29
CC1C(C#N)=CC1(C)C>>C/C=C(\C#N)C=C(C)C  -41
C=C1C=C(OCCl)C1O>>C=C=C/C(=C/O)OCCl  +33
CN1[C@@H](CO)[C@H]1O>>C/[N+](=C/O)[CH-]CO  +85